Computed barriers for different R in [R]C(C)Cl with methoxide (loss of chloride) (gas phase, electronic energies; relative to the pair in contact; products in contact; lowest routes found)

R = isopropyl: CC(C)C(C)Cl.C[O-] → C=CC(C)C.CO.[Cl-]

R,barrier / eV,reaction energy / eV
fluoro,0.27 ± 0.02,-1.62 ± 0.02
4-cyanophenyl,0.43 ± 0.04,-1.24 ± 0.04
H,0.24 ± 0.02,-1.64 ± 0.02
isopropyl,0.35 ± 0.02,-1.30 ± 0.02
ethyl,0.31 ± 0.02,-1.17 ± 0.02
4-chlorophenyl,0.43 ± 0.04,-1.35 ± 0.04
difluoromethyl,0.44 ± 0.02,-1.33 ± 0.02